COC(=O)c1ccccc1 with 8 partners: lowest computed barriers found (gas phase, no zero-point energy; relative to separate molecules; from a machine-learned potential)

- hydrogen cyanide → COC(=O)C1=C[C@H]2C=C[C@@H]1C=N2 (barrier 44 ± 1 kcal/mol, reaction energy 23 ± 1 kcal/mol)
- phosphaethene → COC(=O)C1=C[C@H]2C=C[C@@H]1CP2 (barrier 18 ± 1 kcal/mol, reaction energy -8 ± 1 kcal/mol)
- silane → COC(O[SiH3])c1ccccc1 (barrier 41 ± 1 kcal/mol, reaction energy -20 ± 1 kcal/mol)
- nitrone → COC(=O)[C@]12C=CC=C[C@H]1ON(C)C2 (barrier 26 ± 1 kcal/mol, reaction energy 6 ± 1 kcal/mol)
- formonitrile oxide → COC([O-])=C1C=CC(C=[N+]=O)C=C1 (barrier 24 ± 1 kcal/mol, reaction energy 22 ± 2 kcal/mol)
- hydrogen sulfide → COC(O)(S)c1ccccc1 (barrier 37 ± 1 kcal/mol, reaction energy 10 ± 1 kcal/mol)
- water → COC(O)(O)c1ccccc1 (barrier 43 ± 1 kcal/mol, reaction energy 7 ± 1 kcal/mol)
- hydrazoic acid → COC(=O)C1=C[C@H]2N=NN[C@H]2C=C1 (barrier 35 ± 1 kcal/mol, reaction energy 10 ± 1 kcal/mol)